Easiest reactions found, calculated (gas phase, electronic energies; reactants and products apart; closed-shell steps only; machine-learned potential)

From C=C=C(Cl)CF

| product | barrier (kcal/mol) | reaction energy (kcal/mol) |
|---|---|---|
| C=C/C(Cl)=C/F | 62 ± 1 | -16 ± 1 |
| C=C(F)C(=C)Cl | 63 ± 1 | -19 ± 1 |
| C#CC(=C)Cl.F | 68 ± 1 | +11 ± 1 |
| C=C=C=CF.Cl | 70 ± 2 | +25 ± 1 |
| C=C=C(F)CCl | 74 ± 1 | +1 ± 1 |
| FCC1=C(Cl)C1 | 78 ± 1 | +20 ± 1 |
| C#C/C(Cl)=C/F.[H][H] | 78 ± 1 | +37 ± 1 |
| C=C1CC1(F)Cl | 79 ± 2 | +7 ± 1 |

* * *

From C=CC/N=N/C.C[C@H](F)[C@@H](N)F

| product | barrier (kcal/mol) | reaction energy (kcal/mol) |
|---|---|---|
| C/N=N/C[C@@H](C)N[C@@H](F)[C@H](C)F | 63 ± 1 | -19 ± 1 |

* * *

From CCCN(OCCN)C(Br)Br

| product | barrier (kcal/mol) | reaction energy (kcal/mol) |
|---|---|---|
| CC/C=N/C(Br)Br.NCCO | 60 ± 1 | -19 ± 1 |
| C=CN.CCCN(O)C(Br)Br | 68 ± 1 | +12 ± 1 |
| CCN(COCCN)C(Br)Br | 93 ± 2 | -27 ± 1 |
| C=NC(Br)Br.CCOCCN | 94 ± 2 | -4 ± 1 |

* * *

From CC[C@H](C)[C@](C)([SiH3])CC

| product | barrier (kcal/mol) | reaction energy (kcal/mol) |
|---|---|---|
| C/C=C/C.CCC(C)[SiH3] | 102 ± 1 | +18 ± 1 |

* * *

From C[C@H](F)[C@@]1(O)NCCCO1

| product | barrier (kcal/mol) | reaction energy (kcal/mol) |
|---|---|---|
| CC(F)C(=O)NCCCO | 37 ± 1 | -9 ± 1 |
| CC(F)/C(O)=N\CCCO | 63 ± 1 | +10 ± 1 |

* * *

From C#CC(C)NO.C=N/C(C)=C\P

| product | barrier (kcal/mol) | reaction energy (kcal/mol) |
|---|---|---|
| C=N[C@](C)(C=P)/C=C/[C@H](C)NO | 28 ± 1 | -34 ± 1 |
| C=N[C@](C)(C=P)C(=C)[C@H](C)NO | 32 ± 1 | -33 ± 1 |
| C=NC(=C)[C@H](P)C(=C)[C@H](C)NO | 39 ± 1 | -36 ± 1 |

* * *

From N=C([SiH3])PN

| product | barrier (kcal/mol) | reaction energy (kcal/mol) |
|---|---|---|
| N=CP(N)[SiH3] | 37 ± 1 | -5 ± 1 |
| N/P=C(/N)[SiH3] | 42 ± 1 | -5 ± 1 |
| N=C=[PH](N)[SiH3] | 44 ± 1 | +39 ± 1 |
| N=C=PN.[SiH4] | 58 ± 1 | +32 ± 1 |
| N=C1[SiH2]P1N.[H][H] | 63 ± 1 | +42 ± 1 |
| NPC1=N[SiH2]1.[H][H] | 80 ± 1 | +33 ± 1 |

* * *

From C=C1SC1SC.CN1OCC1=O

| product | barrier (kcal/mol) | reaction energy (kcal/mol) |
|---|---|---|
| C=C1C(SC)SC(=O)CON1C | 40 ± 1 | -40 ± 1 |

* * *

From C=CC(=C)/C(=C\C)N=S

| product | barrier (kcal/mol) | reaction energy (kcal/mol) |
|---|---|---|
| C=C1/C(=C\C)N=S2CC12 | 16 ± 2 | +4 ± 2 |
| C=C/C(C)=C(/C=C)N=S | 39 ± 2 | -1 ± 2 |
| C=CC1=C(N=S)C(C)C1 | 42 ± 2 | 0 ± 2 |

* * *

From CC(N)C1=C(N)CC1

| product | barrier (kcal/mol) | reaction energy (kcal/mol) |
|---|---|---|
| C=C(N)C(=C)C(C)N | 38 ± 1 | -5 ± 1 |
| C/C=C1\CCC1=N.N | 40 ± 1 | +11 ± 1 |
| C.N=C1CC/C1=C\N | 65 ± 1 | +12 ± 1 |
| CCC(=C=N)C(C)N | 95 ± 1 | +2 ± 1 |

* * *

From COCC1=C(C)CB(OC)C1

| product | barrier (kcal/mol) | reaction energy (kcal/mol) |
|---|---|---|
| C=C1CB(OC)CC1C.C=O | 50 ± 1 | +14 ± 1 |
| C=C1CB(OC)CC1=C.CO | 66 ± 1 | +32 ± 1 |
| COCC1=CB(OC)CC1C | 68 ± 1 | -2 ± 1 |
| C=O.COB1CC(C)=C(C)C1 | 75 ± 2 | +24 ± 1 |

* * *

From CSCC(=O)N(C)O

| product | barrier (kcal/mol) | reaction energy (kcal/mol) |
|---|---|---|
| C=C(O)N(C)O.C=S | 59 ± 1 | +49 ± 1 |
| CS/C=C(/O)N(C)O | 63 ± 1 | +24 ± 1 |
| C=NC(=O)CSC.O | 70 ± 1 | -14 ± 1 |
| CN([O-])C(=O)[S+](C)C | 78 ± 1 | +35 ± 1 |